Calculated reaction energies (gas phase, electronic energies; reactants and products apart; closed-shell steps only; ±3 kJ/mol)

Start: CCC(O)(O)N(C)C=O

| product | reaction energy (kJ/mol) |
|---|---|
| C/N=C/O.CCC(=O)O | 44 |
| CCC(=O)N(C)C=O.O | 6 |
| CCC(=O)O.CNC=O | -4 |
| CC.CN(C=O)C(=O)O | -16 |
| CN1C(O)CCC1(O)O | 34 |

* * *

Start: C=C=C(N)ON.COC1(C)N=N1

| product | reaction energy (kJ/mol) |
|---|---|
| CO/C(CN1N=C1C)=C(/N)ON | -80 |
| CC12NN1C/C(=C(\N)ON)CO2 | -221 |